Calculated start, saddle point and product (electronic energies, gas phase; machine-learned potential, ±0.02 eV)

CN(O)[C@@H]1CO[C@H]1CCl → C/N=C1\COC1CCl.O (loss of water)

19
reactant, positions in Å
C -0.67 -2.08 -1.13
N 0.04 -1.32 -0.11
O -0.61 -1.68 1.13
C -0.18 0.10 -0.28
C 0.50 0.71 -1.50
O 1.17 1.69 -0.68
C 0.74 1.02 0.52
C 0.15 2.02 1.47
Cl -0.24 1.25 3.03
H -1.75 -1.88 -1.10
H -0.49 -3.14 -0.97
H -0.28 -1.80 -2.11
H 0.13 -1.80 1.73
H -1.24 0.35 -0.17
H 1.21 0.04 -1.98
H -0.14 1.18 -2.25
H 1.57 0.47 0.99
H -0.76 2.46 1.07
H 0.87 2.81 1.67

19
transition state, 2.67 eV above the reactant
C -0.22 -2.17 -1.07
N 0.09 -1.32 0.06
O -1.74 -1.24 0.79
C 0.03 0.01 -0.20
C 0.22 0.73 -1.53
O 1.01 1.74 -0.86
C 0.96 1.04 0.41
C 0.40 1.95 1.48
Cl 0.19 1.01 2.99
H -1.00 -1.76 -1.71
H -0.50 -3.16 -0.73
H 0.71 -2.25 -1.65
H -1.56 -1.21 1.74
H -1.16 -0.10 0.31
H 0.81 0.19 -2.27
H -0.66 1.17 -2.01
H 1.94 0.66 0.71
H -0.57 2.33 1.19
H 1.07 2.78 1.70

19
product, -1.27 eV relative to the reactant
C -0.49 -1.95 -1.35
N 0.08 -1.17 -0.26
O -2.04 -1.05 1.72
C 0.55 -0.04 -0.54
C 0.66 0.87 -1.75
O 1.11 1.94 -0.88
C 1.13 1.08 0.29
C 0.28 1.65 1.40
Cl 0.60 0.78 2.92
H -0.42 -1.46 -2.32
H -1.53 -2.15 -1.11
H 0.03 -2.91 -1.40
H -1.82 -0.86 2.64
H -1.18 -1.21 1.31
H 1.42 0.60 -2.48
H -0.27 1.12 -2.26
H 2.15 0.90 0.64
H -0.78 1.56 1.19
H 0.54 2.69 1.56

Bond lengths, start to saddle to product (Å; atoms in order): N2–O3 1.44, 1.97, 2.90; C4–H14 1.09, 1.30, 2.79; O3–H14 2.49, 1.37, 0.97


OC1(COCl)CO1 → O=C(CO)COCl

12
reactant, positions in Å
O 0.93 1.38 -0.75
C 0.11 0.33 -0.38
C 0.95 -0.70 0.32
O 0.18 -1.64 1.06
Cl -0.24 -1.02 2.57
C -1.32 0.50 -0.17
O -0.78 -0.13 -1.36
H 0.48 1.87 -1.45
H 1.46 -1.30 -0.43
H 1.68 -0.21 0.96
H -1.87 -0.18 0.48
H -1.76 1.47 -0.34

12
transition state, 1.67 eV above the reactant
O 0.97 1.28 -0.67
C 0.24 0.36 -0.17
C 0.96 -0.76 0.51
O 0.14 -1.47 1.42
Cl -0.33 -0.45 2.68
C -1.21 0.42 -0.49
O -0.93 0.53 -1.85
H 0.29 1.51 -1.44
H 1.24 -1.49 -0.25
H 1.86 -0.36 0.99
H -1.72 -0.49 -0.20
H -1.71 1.29 -0.03

12
product, -0.83 eV relative to the reactant
O 1.25 0.99 -0.89
C 0.47 0.28 -0.30
C 0.97 -0.64 0.80
O -0.05 -1.14 1.65
Cl -0.54 0.05 2.74
C -0.98 0.24 -0.68
O -1.23 1.07 -1.78
H -0.39 1.48 -1.99
H 1.38 -1.54 0.32
H 1.76 -0.15 1.36
H -1.25 -0.80 -0.91
H -1.58 0.53 0.18

Bond lengths, start to saddle to product (Å; atoms in order): O1–H8 0.96, 1.05, 2.04; C2–O7 1.40, 2.05, 2.39; O7–H8 2.37, 1.62, 0.97